Loss of methanol, calculated (electronic energies, gas phase; products apart; closed-shell steps only; ±0.7 kcal/mol)

barrier, reaction energy in kcal/mol
C=NC(S)(OC)C(=C)C | C=NC(=S)C(=C)C.CO | 34.2 | 5.5
CON(C)B(N)C=N | C=NB(N)C=N.CO | 63.3 | -10.7
CO[C@]12NCC[C@H]1COO2 | C1CC2=C(N1)OOC2.CO | 67.5 | 36.9
C=C(C)OC(C)(OC)SC | C=C(C)OC(=C)SC.CO | 68.0 | 21.7
CC/C(=C/COC)C(F)CC | C=C/C(CC)=C(\F)CC.CO | 69.3 | 10.9
COC1(C(C)C)CNC1 | CC(C)C1=CNC1.CO | 76.5 | 20.3